Isomers, calculated energies in kcal/mol (gas phase, no zero-point energy; best shapes found; machine-learned potential, ±0.5 kcal/mol)

CSC(Cl)C(=O)O < CSC(O)C(=O)Cl < CS/C(O)=C(\O)Cl < CS[C@H]1O[C@]1(O)Cl
0.0, 10.2, 25.9, 36.6